Computed reactions, easiest found (gas phase, electronic energies; products apart, ions in contact; closed-shell steps only)

N#CNC(=S)NC(N)=O
* N#CN/C(S)=N\C(N)=O, energy change 8.6 ± 0.6 kcal/mol   barrier 34.3 ± 0.6 kcal/mol
* N#C/N=C([S-])\[NH+]=C(\N)O, energy change 32.2 ± 0.6 kcal/mol   barrier 35.4 ± 0.6 kcal/mol
* N#C/N=C(/S)NC(N)=O, energy change 6.3 ± 0.6 kcal/mol   barrier 37.5 ± 0.6 kcal/mol
* N#CN=C=S.N=C(N)O, energy change 35.8 ± 0.6 kcal/mol   barrier 39.1 ± 0.6 kcal/mol
* N#CNC(=S)/N=C(/[NH3+])[O-], energy change 32.9 ± 0.6 kcal/mol   barrier 52.2 ± 0.6 kcal/mol
* N=C=N.NC(=O)N=C=S, energy change 23.5 ± 0.6 kcal/mol   barrier 53.4 ± 0.6 kcal/mol
* N#CNC(=S)NC(=N)O, energy change 15.5 ± 0.6 kcal/mol   barrier 57.8 ± 0.6 kcal/mol
* N#CN.NC(=O)N=C=S, energy change 20.0 ± 0.6 kcal/mol   barrier 62.8 ± 0.6 kcal/mol

S=C(NBr)NCCl
* S/C(=N/Br)NCCl, energy change 6.2 ± 0.5 kcal/mol   barrier 28.9 ± 0.5 kcal/mol
* S/C(=N/CCl)NBr, energy change 15.3 ± 0.5 kcal/mol   barrier 40.6 ± 0.5 kcal/mol
* BrNC1=NCS1.Cl, energy change 30.1 ± 0.5 kcal/mol   barrier 41.2 ± 0.5 kcal/mol
* [S-]/C(=N\Br)[NH2+]CCl, energy change 24.5 ± 0.5 kcal/mol   barrier 45.1 ± 0.5 kcal/mol
* [S-]/C(=N\CCl)[NH2+]Br, energy change 30.9 ± 0.5 kcal/mol   barrier 47.7 ± 0.5 kcal/mol

FC(F)(F)NC(=S)NC1CO1
* N=C(NC(F)(F)F)SCC=O, energy change -12.4 ± 0.8 kcal/mol   barrier 30.0 ± 0.8 kcal/mol
* FC(F)(F)/N=C(/S)NC1CO1, energy change 9.0 ± 0.8 kcal/mol   barrier 34.0 ± 0.8 kcal/mol
* FC(F)(F)/N=C(\[S-])[NH2+]C1CO1, energy change 25.3 ± 0.8 kcal/mol   barrier 46.8 ± 0.8 kcal/mol
* OC/C=N/C(=S)NC(F)(F)F, energy change -8.8 ± 0.8 kcal/mol   barrier 47.3 ± 0.8 kcal/mol
* OC/C=N\C(=S)NC(F)(F)F, energy change -6.4 ± 0.8 kcal/mol   barrier 49.8 ± 0.8 kcal/mol
* F.FC(F)=NC(=S)NC1CO1, energy change 25.0 ± 0.8 kcal/mol   barrier 63.1 ± 0.8 kcal/mol
* N=CCOC(=S)NC(F)(F)F, energy change -5.7 ± 0.8 kcal/mol   barrier 71.9 ± 0.8 kcal/mol

S=C(NS)NOc1ccccc1
* N=C(NS)SC1C=CC=CC1=O, energy change -15.9 ± 0.8 kcal/mol   barrier 23.1 ± 0.9 kcal/mol
* S/N=C(/S)NOc1ccccc1, energy change 9.4 ± 0.8 kcal/mol   barrier 36.0 ± 0.8 kcal/mol
* S/N=C1/NOC2(C=CC=CC2)S1, energy change 24.3 ± 0.8 kcal/mol   barrier 56.2 ± 1.0 kcal/mol
* SN[C@@]12NOC3=C[C@@H](C=C[C@@H]31)S2, energy change 56.1 ± 0.9 kcal/mol   barrier 68.6 ± 0.9 kcal/mol

CC#CNC(=S)Nc1ccc(N)cc1
* C/C=C1/N=C(Nc2ccc(N)cc2)S1, energy change -9.1 ± 1.0 kcal/mol   barrier 74.3 ± 1.0 kcal/mol

C=C(C)NC(=S)Nc1ccncc1
* CC(C)=[NH+]/C([S-])=N/c1ccncc1, energy change 14.6 ± 0.9 kcal/mol   barrier 31.3 ± 0.9 kcal/mol
* C=C(C)N/C(S)=N\c1ccncc1, energy change 11.4 ± 0.9 kcal/mol   barrier 34.9 ± 0.9 kcal/mol
* C=C(C)[NH2+]/C([S-])=N/c1ccncc1, energy change 25.6 ± 0.9 kcal/mol   barrier 43.8 ± 0.9 kcal/mol
* C=C1CSC(Nc2ccncc2)N1, energy change 6.3 ± 0.9 kcal/mol   barrier 79.4 ± 0.9 kcal/mol

CONC(N)=S
* CO/N=C(\N)S, energy change 6.4 ± 0.4 kcal/mol   barrier 33.8 ± 0.4 kcal/mol
* CONC(=N)S, energy change 15.3 ± 0.4 kcal/mol   barrier 41.3 ± 0.4 kcal/mol
* C=O.N=C(N)S, energy change -10.9 ± 0.4 kcal/mol   barrier 41.8 ± 0.4 kcal/mol
* CO/N=C(/[NH3+])[S-], energy change 28.3 ± 0.5 kcal/mol   barrier 48.4 ± 0.4 kcal/mol
* CO[NH2+]C(=N)[S-], energy change 31.9 ± 0.4 kcal/mol   barrier 50.0 ± 0.4 kcal/mol

CP(C)NC(=S)NC(C)(C)C
* CP(C)N/C(S)=N\C(C)(C)C, energy change 14.7 ± 0.8 kcal/mol   barrier 36.3 ± 0.8 kcal/mol
* CP(C)/N=C(\[S-])[NH2+]C(C)(C)C, energy change 20.0 ± 0.8 kcal/mol   barrier 42.0 ± 0.8 kcal/mol
* CP(C)[NH2+]/C([S-])=N/C(C)(C)C, energy change 27.6 ± 0.8 kcal/mol   barrier 44.2 ± 0.8 kcal/mol
* C=C(C)C.CP(C)NC(=N)S, energy change 30.7 ± 0.8 kcal/mol   barrier 55.1 ± 0.8 kcal/mol
* C.C/P=N/C(=S)NC(C)(C)C, energy change 28.2 ± 0.8 kcal/mol   barrier 75.4 ± 0.8 kcal/mol
* C.C=PNC(=S)NC(C)(C)C, energy change 22.7 ± 0.8 kcal/mol   barrier 78.8 ± 2.1 kcal/mol

CN(C)NC(=S)N[N+](=O)[O-]
* CN(C)N=C=S.N=[N+]([O-])O, energy change 25.7 ± 0.7 kcal/mol   barrier 36.7 ± 0.7 kcal/mol
* CN(C)NC(=N)[S-].O=[N+]=O, energy change 33.4 ± 2.1 kcal/mol   barrier 39.4 ± 2.1 kcal/mol
* CN(C)NC(=S)/N=[N+](\[O-])O, energy change 13.8 ± 0.7 kcal/mol   barrier 41.0 ± 0.7 kcal/mol
* CN(C)NC(=N)SON=O, energy change 1.5 ± 0.7 kcal/mol   barrier 46.7 ± 2.1 kcal/mol

CONC(=S)NO
* CO/N=C(/S)NO, energy change 10.2 ± 0.5 kcal/mol   barrier 39.2 ± 0.5 kcal/mol
* CON/C(S)=N\O, energy change 12.5 ± 0.5 kcal/mol   barrier 41.4 ± 0.6 kcal/mol
* C=O.N=C(S)NO, energy change -12.2 ± 0.5 kcal/mol   barrier 42.4 ± 0.5 kcal/mol

CS(=O)(=O)NC(=S)Nc1ccc(C(F)(F)F)cc1
* CS(=O)(O)=NC(=S)Nc1ccc(C(F)(F)F)cc1, energy change 17.4 ± 1.3 kcal/mol   barrier 44.6 ± 1.3 kcal/mol
* CS(=O)(=O)[NH2+]/C([S-])=N/c1ccc(C(F)(F)F)cc1, energy change 36.1 ± 1.3 kcal/mol   barrier 50.3 ± 1.3 kcal/mol

C=C(C)NC(=S)NC(=O)O
* C=C(C)/N=C(/S)NC(=O)O, energy change 15.2 ± 0.7 kcal/mol   barrier 42.1 ± 0.7 kcal/mol
* CC(C)=[NH+]C(=S)/N=C(/[O-])O, energy change 25.2 ± 0.7 kcal/mol   barrier 42.7 ± 0.7 kcal/mol
* C=C(C)NC(N)=S.O=C=O, energy change -0.1 ± 0.7 kcal/mol   barrier 54.0 ± 0.7 kcal/mol
* C=C(C)NC(=S)N=C=O.O, energy change 27.4 ± 0.7 kcal/mol   barrier 63.9 ± 0.7 kcal/mol
* CC1COC(=O)NC(=S)N1, energy change 4.9 ± 0.7 kcal/mol   barrier 74.1 ± 0.7 kcal/mol
* CC(C)=NC(=S)NC(=O)O, energy change 3.6 ± 0.7 kcal/mol   barrier 74.4 ± 0.7 kcal/mol
* CC1COC(O)=NC(=S)N1, energy change 21.6 ± 0.7 kcal/mol   barrier 79.0 ± 0.7 kcal/mol